Loss of hydrogen fluoride, calculated (electronic energies, gas phase; products apart; closed-shell steps only; ±0.03 eV)

barrier, reaction energy in eV
- FC1CC(F)(F)C[SiH2]P1S → F.FC1(F)C=CP(S)[SiH2]C1: 2.75, 0.56
- CC1(F)C(=S)SCN1F → C=C1C(=S)SCN1F.F: 3.18, 0.66
- CC[SiH2]C(F)OC → CC/[SiH]=C/OC.F: 2.78, 1.50
- CC1(F)CBCCC1 → CC1=CBCCC1.F: 2.19, 0.46
- OC(F)C1=CCNP1 → F.O=CC1=CCNP1: 1.83, 0.33
- COC(Cl)CN(F)CS → COC(Cl)C/N=C\S.F: 2.12, -1.63
- OC(F)C1=CCNP1 → F.O/C=C1\C=CNP1: 3.02, 0.44
- C/C=C(\NC)C(O)F → C/C=C(/C=O)NC.F: 1.77, 0.23
- C=C1CC=C(F)C1(O)F → C=C1C=CC(F)=C1O.F: 2.31, 0.55
- C[C@H](F)[C@@H]1POCC=C1NO → C=CC1POCC=C1NO.F: 2.40, 0.70
- C/C=C(/NO)C(C)F → C=C/C(=C/C)NO.F: 2.71, 0.61
- C[C@](N)(F)[C@]12ON=C[C@H]1S2 → C=C(N)[C@]12ON=C[C@H]1S2.F: 1.81, 0.77